Calculated reactions, lowest barriers found (gas phase, electronic energies; reactants and products apart; closed-shell steps only)

reaction, barrier, reaction energy (kcal/mol)
C/N=C(/F)CO.C=C(OC)SS >> C/N=C(/F)COC(C)(OC)SS  41.2 ± 0.8  -21.2 ± 0.8
C/N=C(/F)CO.C=C(OC)SS >> C/N=C(/F)COCC(OC)SS  62.9 ± 0.8  -13.8 ± 0.8
C=CC(C)(ON(C)C)SC >> C/C=C(\C)ON(C)C.C=S  38.5 ± 0.7  22.9 ± 0.7
C=CC(C)(ON(C)C)SC >> CSC/C=C(\C)ON(C)C  41.5 ± 0.8  -3.3 ± 0.7
C=CC(C)(ON(C)C)SC >> C=CC(=C)ON(C)C.CS  53.8 ± 2.1  18.5 ± 0.7
C=CC(C)(ON(C)C)SC >> C=C=C(C)ON(C)C.CS  65.6 ± 2.1  36.2 ± 0.7
C=NPNC(C)/N=C(/C)S >> C=NP[NH2+]C(C)/N=C(/C)[S-]  15.9 ± 0.7  15.3 ± 0.7
C=NPNC(C)/N=C(/C)S >> CC(=N)/N=C(/C)S.CN=P  46.4 ± 0.7  29.0 ± 0.7
C=NPNC(C)/N=C(/C)S >> C/C=N\C(C)S.C=NP=N  58.2 ± 0.7  28.1 ± 0.7
C=NPNC(C)/N=C(/C)S >> C.C=NPN/C=N\C(C)=S  63.5 ± 0.7  13.3 ± 0.7
CCN[C@H](C[C@@H](C)Cl)OC >> C/C=C/C(NCC)OC.Cl  55.9 ± 0.7  21.3 ± 0.7
CCN[C@H](C[C@@H](C)Cl)OC >> CC(Cl)CC=O.CCNC  71.0 ± 0.7  10.7 ± 0.7
C=C=C(N)N.CCC1(C)CO1 >> C=C(C(N)=[NH2+])C(C)(CC)C[O-]  34.1 ± 0.8  3.0 ± 0.8
C[C@H]1OC(=C=O)[C@@H](N)O1 >> CC=O.[NH2+]=CC([O-])=C=O  30.9 ± 0.6  21.1 ± 0.6
C[C@H]1OC(=C=O)[C@@H](N)O1 >> C=COC(N)C(=O)C=O  54.5 ± 0.7  -0.1 ± 0.6
C[C@H]1OC(=C=O)[C@@H](N)O1 >> CC(OC#CO)OC=N  55.0 ± 0.7  39.3 ± 0.6
C[C@H]1OC(=C=O)[C@@H](N)O1 >> C=COC(N)C(O)=C=O  60.6 ± 0.6  14.3 ± 0.6
CC(C)(Cl)OCl >> C=C(C)OCl.Cl  45.1 ± 0.5  20.1 ± 0.4
CC(C)(Cl)OCl >> C=C(C)Cl.OCl  63.0 ± 0.4  21.9 ± 0.4
CC(C)(Cl)OCl >> CC(CCl)OCl  74.2 ± 0.5  5.0 ± 0.4
C=C=NC(=C)C >> C=C1CC(C)=N1  37.0 ± 0.4  -3.3 ± 0.4
C=C=NC(=C)C >> C=C=C.CC#N  53.8 ± 0.5  8.0 ± 0.5
C=C=NC(=C)C >> CC1=NC=CC1  70.7 ± 0.5  -27.9 ± 0.4
C=C=NC(=C)C >> C#CN=C(C)C  82.3 ± 0.5  6.7 ± 0.4
N=CPN.O=S1N=COO1 >> N=C[PH]1(N)OC=NS1(=O)=O  3.2 ± 0.8  -74.4 ± 0.7
N=CPN.O=S1N=COO1 >> N/P=C\NC1NS(=O)OO1  31.9 ± 0.7  -10.8 ± 0.7
C[SiH](C)CC(C)(O)CCl >> C=C(C)CCl.C[SiH](C)O  41.6 ± 0.6  -7.7 ± 0.6
C[SiH](C)CC(C)(O)CCl >> C/C(=C/[SiH](C)C)CCl.O  68.6 ± 0.6  15.4 ± 0.6
C[SiH](C)CC(C)(O)CCl >> C=C(CCl)C[SiH](C)C.O  69.6 ± 0.6  16.2 ± 0.6
C[SiH](C)CC(C)(O)CCl >> C/C(=C/Cl)C[SiH](C)C.O  69.8 ± 0.6  12.9 ± 0.6
C[SiH](C)CC(C)(O)CCl >> CC(=O)CCl.C[SiH](C)C  83.4 ± 0.6  12.4 ± 0.6
C[SiH](C)CC(C)(O)CCl >> CC(=O)C[SiH](C)C.CCl  86.5 ± 0.6  9.7 ± 0.6
C[SiH](C)CC(C)(O)CCl >> C.C[SiH](C)CC(=O)CCl  91.8 ± 0.6  9.0 ± 0.6
C=C(Br)C(=C)C(C)CO >> C=C1[C@H](C)CO[C@]1(C)Br  57.5 ± 0.6  -17.8 ± 0.7
C=C(Br)C(=C)C(C)CO >> C=C1[C@H](C)CO[C@@]1(C)Br  60.4 ± 0.6  -17.6 ± 0.6
C=C(Br)C(=C)C(C)CO >> Br.C#CC(=C)C(C)CO  60.5 ± 0.7  31.4 ± 0.6
C=C(Br)C(=C)C(C)CO >> C=C(C)C(=C)C(=C)Br.O  72.6 ± 0.6  9.0 ± 0.6
C=C(Br)C(=C)C(C)CO >> C=C(Br)[C@]1(C)C[C@@H]1CO  84.8 ± 2.1  5.5 ± 0.6
CCC(N)(F)P1OS1.ClC1=CCSC1 >> CC[C@](F)(N[C@H]1CSC[C@@H]1Cl)P1OS1  63.6 ± 1.0  -17.4 ± 1.0
CCC(N)(F)P1OS1.ClC1=CCSC1 >> CC[C@](F)(N[C@]1(Cl)CCSC1)P1OS1  64.7 ± 1.0  -18.4 ± 1.0